Calculated reaction energies (gas phase, electronic energies; reactants and products apart)

reaction, reaction energy (kJ/mol)
CC(C)[C@@H](C)[C@H]1CN1S>>CC(C)C(C)C1C[NH+]1[S-]  27 ± 3
CC=C1CC(C)(/N=C\O)C1>>C/C=C(/C)C/C(C)=N/C=O  -62 ± 3
C=C=C(CO)C(C)C=C>>C=CC(C)C#CC.C=O  72 ± 2
C=C=C(CO)C(C)C=C>>C=C=C1CO[C@@H](C)[C@@H]1C  -60 ± 2
C=C=C(CO)C(C)C=C>>C=C1/C(=C/O)[C@@H](C)[C@@H]1C  -63 ± 2
C=C=C(CO)C(C)C=C>>C=C=C1CO[C@@H](C)[C@H]1C  -55 ± 2
C=C=C(CO)C(C)C=C>>C=C[C@@H](C=O)[C@H](C)C=C  -81 ± 2
C=C=C(CO)C(C)C=C>>C=C1/C(=C\O)[C@@H](C)[C@H]1C  -63 ± 2
C=C=C(CO)C(C)C=C>>C=C=C1COCCC1C  -58 ± 2
C=C=C(CO)C(C)C=C>>C=C=CC(C)C=C.C=O  84 ± 2
C=C(F)[C@@]1([C@H](O)Cl)CCC1=O>>C=C(F)C1(C=O)CCC1=O.Cl  43 ± 3
C=C(F)[C@@]1([C@H](O)Cl)CCC1=O>>C/C(F)=C1/CCC1=O.O=CCl  28 ± 3
C=C(F)[C@@]1([C@H](O)Cl)CCC1=O>>C=C(F)C(=C)C(O)Cl.C=C=O  101 ± 3
C=C(F)[C@@]1([C@H](O)Cl)CCC1=O>>C/C(F)=C(\CC=C=O)C(O)Cl  3 ± 3
C=C(F)[C@@]1([C@H](O)Cl)CCC1=O>>C=C(F)[C@@]1([C@H](O)Cl)C[C@@H]1C=O  35 ± 3
C=C(F)[C@@]1([C@H](O)Cl)CCC1=O>>C=C(F)[C@@]1([C@H](O)Cl)CC=C1O  45 ± 3
C=NOC(CN)C1=COCO1>>NC/C=C1\OCOC1CN=O  13 ± 3
C=NOC(CN)C1=COCO1>>NC/C=C1/OCOC1CN=O  18 ± 3
C=NOC(CN)C1=COCO1>>CN=O.N/C=C/C1=COCO1  89 ± 3
CC/C=C(CSC)\N=N\C>>CCC1C(CSC)=NN1C  16 ± 3
CC/C=C(CSC)\N=N\C>>C=C(CCC)/N=N/C.C=S  109 ± 3
CC/C=C(CSC)\N=N\C>>C/C=C\[C-](CSC)/[NH+]=N/C  81 ± 3
CC/C=C(CSC)\N=N\C>>C=N/N=C(/CCC)CSC  -32 ± 3
C1=NSCNC1.Cc1[nH+][c-]co1>>C[C@@]12N[C][C@@H](O1)[C@H]1CNCSN12  -73 ± 4
C/N=C1\SN(O)P1C.CCC1NB1C>>CC/C=[NH+]/[B-]1(C)/C(=N/C)SN(O)P1C  -198 ± 4